Loss of methanol, calculated barrier and reaction energy (gas phase, no zero-point energy; products apart; closed-shell steps only)

(barrier, reaction energy; kcal/mol)
C=CCC(C)(NC)OC>>C=C/C=C(\C)NC.CO  54.1 ± 0.7  +11.4 ± 0.6
C=C(OC)C1=CCC1=O>>C=C=C1C=CC1=O.CO  94.9 ± 0.4  +38.5 ± 0.4
C/N=N/C(C)(CF)OC>>C=C(CF)/N=N/C.CO  71.1 ± 0.6  +19.0 ± 0.6
COC(C)(Cl)C[SiH3]>>C/C(Cl)=C/[SiH3].CO  68.8 ± 0.5  +19.6 ± 0.5
CO[C@H]1CO[C@H]([SiH3])C1>>CO.[SiH3]C1CC=CO1  73.6 ± 0.6  +14.4 ± 0.6
CCC(C)(C)C(NN)OC>>CCC(C)(C)/C=N/N.CO  56.1 ± 0.7  +8.4 ± 0.7
COC(O)(C=O)CCN>>CO.NCCC(=O)C=O  52.0 ± 0.6  +14.2 ± 0.6
COC1(C)CCCC1(N)N>>C=C1CCCC1(N)N.CO  68.6 ± 0.7  +19.8 ± 0.7
C=C(C)CCC(C)OC>>C=C(C)C/C=C/C.CO  71.2 ± 0.4  +16.8 ± 0.4
COC1(C)CCCC1(N)N>>CC1=CCCC1(N)N.CO  73.0 ± 0.7  +15.4 ± 0.7
C=C/C(CCO)=C(/C)CCl>>C=CC(=C)C(=C)CCl.CO  78.5 ± 2.1  +27.7 ± 0.7
COC1(C)COC(C)=CSC1>>CC1=CSC=C(C)OC1.CO  65.7 ± 0.8  +19.3 ± 0.8